[1,3] hydrogen shift, calculated (gas phase, no zero-point energy; closed-shell steps only; machine-learned potential)

(barrier, reaction energy; kcal/mol)
S=CC(=S)N1CC1 → S=C=C(S)N1CC1: 57 ± 2, +16 ± 1
CC#CC(C)(Cl)/C(O)=C/C → CC#CC(C)(Cl)C(=O)CC: 66 ± 1, -10 ± 1
CC(=O)C1(C(N)N)CC1 → C=C(O)C1(C(N)N)CC1: 69 ± 1, +13 ± 1
COC(CF)(COC(C)=O)OC → C=C(O)OCC(CF)(OC)OC: 75 ± 1, +30 ± 1
O=C(Cl)C(=O)C1CN(O)CS1 → O=C(Cl)/C(O)=C1/CN(O)CS1: 78 ± 1, -1 ± 1
COC(=O)CC(CCl)(OC)OC → CO/C(O)=C/C(CCl)(OC)OC: 79 ± 1, +26 ± 1